Calculated reactions, lowest barriers found (electronic energies, gas phase; products apart; closed-shell steps only; ±0.7 kcal/mol)

**CCCC(Cl)CCl**
* CC/C=C/CCl.Cl, activation energy 57.5 kcal/mol, ΔE = 19.4 kcal/mol
* CCC/C=C\Cl.Cl, activation energy 59.4 kcal/mol, ΔE = 19.9 kcal/mol
* CCC/C=C/Cl.Cl, activation energy 61.8 kcal/mol, ΔE = 20.4 kcal/mol
* C=C(Cl)CCC.Cl, activation energy 65.9 kcal/mol, ΔE = 17.9 kcal/mol
* CCCC(C)(Cl)Cl, activation energy 74.0 kcal/mol, ΔE = -0.3 kcal/mol
**COC(=O)CC(Cl)S(C)(=O)=O**
* C=S1(=O)OC(O)(OC)CC1Cl, activation energy 61.1 kcal/mol, ΔE = 55.5 kcal/mol
* COC1(O)CC(Cl)=S(C)(=O)O1, activation energy 61.3 kcal/mol, ΔE = 60.6 kcal/mol
* COC(=O)/C=C/S(C)(=O)=O.Cl, activation energy 63.7 kcal/mol, ΔE = 18.6 kcal/mol
* C=S(=O)(O)C(Cl)CC(=O)OC, activation energy 65.0 kcal/mol, ΔE = 44.8 kcal/mol
* COC(=O)CC(Cl)=S(C)(=O)O, activation energy 66.5 kcal/mol, ΔE = 41.2 kcal/mol
* CO/C(O)=C\C(Cl)S(C)(=O)=O, activation energy 71.9 kcal/mol, ΔE = 25.8 kcal/mol
**FCCC(Cl)c1ccco1**
* FCC/C=C1\C=CC(Cl)O1, activation energy 48.7 kcal/mol, ΔE = 12.3 kcal/mol
* FCC/C=C1/C=CC(Cl)O1, activation energy 49.6 kcal/mol, ΔE = 10.8 kcal/mol
* C=CC(Cl)c1ccco1.F, activation energy 65.1 kcal/mol, ΔE = 15.1 kcal/mol
* F[C@@H]1C[C@@H](Cl)[C@@]12C=CCO2, activation energy 79.3 kcal/mol, ΔE = 22.4 kcal/mol
* O=C/C=C\C=C(/Cl)CCF, activation energy 83.2 kcal/mol, ΔE = 16.0 kcal/mol
* C=C=CC(=O)C(Cl)CCF, activation energy 94.6 kcal/mol, ΔE = 28.1 kcal/mol
**COCC(Cl)CC(F)F**
* CO/C=C/CC(F)F.Cl, activation energy 63.5 kcal/mol, ΔE = 17.5 kcal/mol
* COC/C=C\C(F)F.Cl, activation energy 63.6 kcal/mol, ΔE = 23.9 kcal/mol
* COC[C@@H](Cl)[C@H](F)CF, activation energy 106.2 kcal/mol, ΔE = 11.1 kcal/mol
**CC(=O)C(Cl)CS**
* C[C@@]1(O)SC[C@@H]1Cl, activation energy 41.1 kcal/mol, ΔE = 7.3 kcal/mol
* CC(=O)C(S)CCl, activation energy 45.7 kcal/mol, ΔE = -0.7 kcal/mol
* CC(=O)/C=C/S.Cl, activation energy 63.7 kcal/mol, ΔE = 14.9 kcal/mol
* C/C(O)=C(\Cl)CS, activation energy 67.4 kcal/mol, ΔE = 10.7 kcal/mol
* C=C(O)C(Cl)CS, activation energy 71.9 kcal/mol, ΔE = 12.6 kcal/mol
* C.O=C1SCC1Cl, activation energy 74.2 kcal/mol, ΔE = 11.4 kcal/mol
* C=S.CC(=O)CCl, activation energy 116.4 kcal/mol, ΔE = 30.2 kcal/mol
**CC(Cl)S(C)(=O)=O**
* C=CCl.CS(=O)O, activation energy 58.6 kcal/mol, ΔE = 30.0 kcal/mol
* C=S(=O)(O)C(C)Cl, activation energy 63.7 kcal/mol, ΔE = 46.3 kcal/mol
* CC(Cl)=S(C)(=O)O, activation energy 63.8 kcal/mol, ΔE = 49.8 kcal/mol
* C=CS(C)(=O)=O.Cl, activation energy 64.9 kcal/mol, ΔE = 20.2 kcal/mol
* CC1OS1(C)(=O)Cl, activation energy 65.1 kcal/mol, ΔE = 52.3 kcal/mol
* CC(C)S(=O)(=O)Cl, activation energy 81.5 kcal/mol, ΔE = -6.4 kcal/mol
**CCCC(Cl)c1ccc(Cl)cc1**
* CC/C=C/c1ccc(Cl)cc1.Cl, activation energy 51.1 kcal/mol, ΔE = 15.7 kcal/mol
**CC(=O)CCC(Cl)c1ccco1**
* CC1=CC[C@@H](Cl)[C@@]2(CC=CO2)O1, activation energy 60.9 kcal/mol, ΔE = 8.2 kcal/mol
* CC1=CC[C@@H](Cl)[C@]2(CC=CO2)O1, activation energy 65.0 kcal/mol, ΔE = 8.3 kcal/mol
* C[C@@H]1CCC(Cl)=C2OC=C[C@H]2O1, activation energy 68.4 kcal/mol, ΔE = 24.2 kcal/mol
* C/C(O)=C\CC(Cl)c1ccco1, activation energy 68.7 kcal/mol, ΔE = 11.8 kcal/mol
* CC(=O)C[C@@H]1[C@@H](Cl)[C@]12C=CCO2, activation energy 83.6 kcal/mol, ΔE = 34.5 kcal/mol
* C.O=C=CCC(Cl)c1ccco1, activation energy 93.2 kcal/mol, ΔE = 27.8 kcal/mol
* C#CCC(=O)C(Cl)CCC(C)=O, activation energy 102.0 kcal/mol, ΔE = 30.8 kcal/mol
**C=CCC(Cl)COC(F)(F)F**
* C=CCC(CCl)OC(F)(F)F, activation energy 60.6 kcal/mol, ΔE = -0.1 kcal/mol
* C=CC/C=C/OC(F)(F)F.Cl, activation energy 63.6 kcal/mol, ΔE = 20.1 kcal/mol
* C=CC.FC(F)(F)O/C=C/Cl, activation energy 63.8 kcal/mol, ΔE = 29.5 kcal/mol
* C=CC.FC(F)(F)O/C=C\Cl, activation energy 67.7 kcal/mol, ΔE = 28.4 kcal/mol
* C=CCC(=C)Cl.OC(F)(F)F, activation energy 69.7 kcal/mol, ΔE = 14.5 kcal/mol
* C=CC(CCl)COC(F)(F)F, activation energy 72.2 kcal/mol, ΔE = 0.5 kcal/mol
**FCC(Cl)Cc1ccc(Cl)cc1**
* Cl.FC/C=C/c1ccc(Cl)cc1, activation energy 62.2 kcal/mol, ΔE = 17.8 kcal/mol
* C=C(Cl)Cc1ccc(Cl)cc1.F, activation energy 68.0 kcal/mol, ΔE = 12.1 kcal/mol
* FC[C@@]1(Cl)C[C@]12C=C[C@@H](Cl)C=C2, activation energy 91.3 kcal/mol, ΔE = 42.0 kcal/mol
* F[C@H]1[C@@H]2C=C(Cl)CC=C2C[C@@H]1Cl, activation energy 100.2 kcal/mol, ΔE = 17.1 kcal/mol
* F[C@@H]1[C@@H]2C=C(Cl)CC=C2C[C@@H]1Cl, activation energy 103.2 kcal/mol, ΔE = 18.5 kcal/mol
**CC(=O)CC(Cl)CC=O**
* CC1=C[C@@H](Cl)C[C@@H](O)O1, activation energy 38.6 kcal/mol, ΔE = -1.3 kcal/mol
* C=C(C)O.O=C/C=C/Cl, activation energy 53.0 kcal/mol, ΔE = 34.3 kcal/mol
* CC(=O)C/C=C/C=O.Cl, activation energy 56.9 kcal/mol, ΔE = 16.1 kcal/mol
* CC(=O)CC(Cl)/C=C/O, activation energy 68.5 kcal/mol, ΔE = 8.1 kcal/mol
* CC(=O)CC(Cl)/C=C\O, activation energy 69.8 kcal/mol, ΔE = 4.4 kcal/mol
* C=C(O)CC(Cl)CC=O, activation energy 70.1 kcal/mol, ΔE = 11.6 kcal/mol
* C/C(O)=C/C(Cl)CC=O, activation energy 70.2 kcal/mol, ΔE = 7.2 kcal/mol
**COc1ccc(C(C)Cl)cc1**
* C=Cc1ccc(OC)cc1.Cl, activation energy 47.7 kcal/mol, ΔE = 17.9 kcal/mol
* C=O.CC(Cl)c1ccccc1, activation energy 108.1 kcal/mol, ΔE = 13.2 kcal/mol